Calculated relative energies of isomers, eV (electronic energies, gas phase; best shapes found; ±0.02 eV)

[BH3-]/[NH+]=C/S(C)(=O)=O  0.00
[BH3-]/[NH+]=C/S(=C)(=O)O  1.98
[BH3-][NH+]=C=S(C)(=O)O  1.99

C=C/C(P)=C(\C)O  0.00
C[C@@H]1[C@@H]2P1[C@@]2(C)O  0.24
C/C(O)=C1/PC1C  0.30
C[C@@H]1[C@H]2P1[C@]2(C)O  0.48

CNC1CN(C=N)C1  0.00
CN(C=N)C1CNC1  0.07
CN1C2CN(C2)C1N  0.45
CN1[C]CN(C)C1N  0.67
C=[N+]1[CH-]CN(C)C1N  0.90

CO[C@@H]1CN(C)[C@@H]1N(C)C=O  0.00
C=NC[C@@H](OC)[C@@H]1[C@H](O)N1C  0.94
C/N=C1\CC(OC)CN(C)O1  1.14
C=N[C@@H]1C[C@H](OC)CN(C)O1  1.27
CO[C@@H]1CN(C)O[C@H]2[C@@H]1N2C  2.10

NCC1(O)C=CSC1  0.00
OC1(CS)C=CNC1  0.22
C#CC(O)(CN)CS  1.43
NCC(=C=CO)CS  1.57
C=C1OC1(CN)CS  1.57

C1CC2COCC2=N1  0.00
COCC1=NCC=C1  0.36
COCC1=NC=CC1  0.43
COCC1=CCC=N1  0.45